Computed reactions and their energies (gas phase, electronic energies; reactants and products apart; closed-shell steps only; from a machine-learned potential)

CCC1=C(OC)C(C)C1
* C=C(CC)/C(=C/C)OC, ΔE -18 ± 2 kJ/mol
* C.CCC1=C(OC)C=C1, ΔE 250 ± 2 kJ/mol
* CCC1=C(OC)CCC1, ΔE -78 ± 2 kJ/mol

N[C@@H]1C[C@]2(O)CN12
* NC1CC(=O)CN1, ΔE -168 ± 2 kJ/mol

CCN=C=C1CCC1
* C=C.N#CC1CCC1, ΔE -32 ± 2 kJ/mol
* C/C=N/C#CCCC, ΔE -12 ± 2 kJ/mol

CC1OC1=C=S.CNCC(=N)F
* CC1O/C1=C(\[S-])[NH+](C)CC(=N)F, ΔE -55 ± 4 kJ/mol
* CNC/C(F)=N/C(=C=S)C(C)O, ΔE -185 ± 4 kJ/mol

C=COCNO.CC#CCC=N
* C=C=C(CC=N)CCOCNO, ΔE -70 ± 4 kJ/mol
* CC#CC/C=N/CCOCNO, ΔE -64 ± 4 kJ/mol

C=CC(C)(C)CC#N
* C=C=NCC=C(C)C, ΔE 128 ± 2 kJ/mol
* C=C=N.C=CC(=C)C, ΔE 197 ± 2 kJ/mol
* C[C@@H]1[C@@H](C#N)C1(C)C, ΔE 12 ± 2 kJ/mol
* C=C.CC(C)=CC#N, ΔE 90 ± 2 kJ/mol
* C=C=C(C)C.C=C=N, ΔE 252 ± 2 kJ/mol
* C=CC(C)(C)C=C=N, ΔE 116 ± 2 kJ/mol
* [C-]#[N+]C(C)(C)CC=C, ΔE 85 ± 2 kJ/mol
* CC1(C)C=CC(=N)C1, ΔE -17 ± 2 kJ/mol

C=C1CCC(=O)C(=O)O1
* O=C1CCC(=O)C(=O)C1, ΔE -23 ± 2 kJ/mol
* O=C=C1CCC(=O)CO1, ΔE 104 ± 2 kJ/mol
* C=C1COC(=C)C(=O)O1, ΔE 60 ± 2 kJ/mol
* C=C1CC=C(O)C(=O)O1, ΔE -12 ± 2 kJ/mol
* C=CC(=C)OC(=O)C=O, ΔE 86 ± 2 kJ/mol
* C=C=CCC(=O)C(=O)O, ΔE 78 ± 2 kJ/mol

CC=C=C1CC1=O
* CC#CC1=C(O)C1, ΔE 40 ± 1 kJ/mol
* OC1=C(C2=CC2)C1, ΔE 131 ± 1 kJ/mol
* C=C/C=C1/CC1=O, ΔE -52 ± 1 kJ/mol

C=C1CCC(C)=NC1
* C=C1CCC2(C)CN12, ΔE 74 ± 2 kJ/mol
* CC1=N[C@@H]2C[C@@H]2CC1, ΔE 27 ± 2 kJ/mol
* CC1=CCC2(C)CN12, ΔE 62 ± 2 kJ/mol

CC[C@@H]1COC[C@H](F)C1=O
* C=C(CC)C(=O)C(F)CO, ΔE 17 ± 3 kJ/mol
* C=C(F)C(=O)C(CC)CO, ΔE 19 ± 3 kJ/mol
* CC/C=C\OCC(F)C=O, ΔE 86 ± 3 kJ/mol
* CCC(C=O)CO/C=C/F, ΔE 94 ± 3 kJ/mol

CC(N)[SiH3].N#CN1BC1
* N#CN1C[BH-]1CC([NH3+])[SiH3], ΔE -57 ± 3 kJ/mol
* CC(N)[SiH2]/N=C/N1BC1, ΔE -147 ± 3 kJ/mol

C=C(CCC)C(C)CC
* C/C=C(\C)CCC.C=C, ΔE 103 ± 2 kJ/mol
* CCC(C)C1(C)CCC1, ΔE 25 ± 2 kJ/mol